Isomers, calculated energies in kcal/mol (gas phase, no zero-point energy; best shapes found; ±0.6 kcal/mol)

isomer,energy
CCC(=O)C=C=COC,0
CCC(=O)C#CCOC,4
CCC(O)=C=C=COC,17
COCC#CC1(O)CC1,26

---

isomer,energy
C/N=C1/CNCN1,0
CN1CN=CC1N,5
C=NC/C(N)=N/C,7
C=N/C=C(\[NH3+])[N-]C,42

---

isomer,energy
N#CC(Br)(Br)/N=C/C=P,0
N#CC(Br)(Br)/N=C\C=P,3
N#CC(Br)(Br)NC1C=P1,12
N=C1P2[C@H]3[C@@H]2N3C1(Br)Br,14
BrC1(Br)C=NP2[C@H]3[C@@H]2N31,16
BrC(Br)=C=NC1N=CP1,29
N#CC(Br)(Br)N1[C@H]2P[C@H]21,38
BrC1(Br)[C]NP2[C@H]3[C@@H]2N31,51

---

isomer,energy
CCN1COCC1=O,0
C=C(O)N(C=O)CC,3
CC/N=C/OCC=O,20
C=NC(=O)COCC,24
CCN1COC=C1O,31
CC[NH+]1COC=C1[O-],43

---

isomer,energy
CC(F)(F)N=N,0
CC1(F)NN1F,51
C/C(F)=[NH+]\[N-]F,67
C/C(=N\F)NF,68

---

isomer,energy
C=C(SC)C(C)=C=O,0
CCC(=S)C#COC,35
C=C(C#COC)SC,42
CSC(C)=C=C1CO1,44